Calculated reactions, lowest barriers found (gas phase, electronic energies; reactants and products apart; closed-shell steps only; from a machine-learned potential)

From F/C(Cl)=C1\SN2SN12
* F/C(Cl)=C1/[N-]SN=[S+]1, activation energy 61 ± 9 kJ/mol   ΔE -232 ± 2 kJ/mol
* F/C(Cl)=C(\[S-])N=[N+]=S, activation energy 76 ± 9 kJ/mol   ΔE -62 ± 9 kJ/mol

From CBC.COP(=O)(OC)OC
* C.COP(=O)(OC)OB(C)C, activation energy 248 ± 3 kJ/mol   ΔE -230 ± 3 kJ/mol
* CBOP(=O)(OC)OC.CC, activation energy 282 ± 3 kJ/mol   ΔE -169 ± 3 kJ/mol
* CO[B-](C)(C)[P+](O)(OC)OC, activation energy 292 ± 4 kJ/mol   ΔE -36 ± 3 kJ/mol

From C=C(C)CCF.OC(O)C1NO1
* CC(C)(CCF)O[C@@H](O)[C@@H]1NO1, activation energy 217 ± 4 kJ/mol   ΔE -68 ± 4 kJ/mol
* C[C@@H](CCF)CO[C@H](O)[C@@H]1NO1, activation energy 259 ± 4 kJ/mol   ΔE -56 ± 4 kJ/mol
* CC(C)(CCF)C1(C(O)O)NO1, activation energy 347 ± 4 kJ/mol   ΔE -112 ± 4 kJ/mol

From CC1=CNC1(Cl)C(C)(C)N
* C/C(C=N)=C(\Cl)C(C)(C)N, activation energy 153 ± 3 kJ/mol   ΔE -40 ± 3 kJ/mol
* CC1=CN=C1C(C)(C)N.Cl, activation energy 199 ± 3 kJ/mol   ΔE 181 ± 3 kJ/mol
* CC(C)=N.CC1=C(Cl)NC1, activation energy 253 ± 3 kJ/mol   ΔE 87 ± 3 kJ/mol
* C=C(C)N.CC1=C(Cl)NC1, activation energy 266 ± 3 kJ/mol   ΔE 103 ± 3 kJ/mol
* C=C=CNC(Cl)C(C)(C)N, activation energy 310 ± 9 kJ/mol   ΔE 22 ± 3 kJ/mol
* CC(C)(N)[C@@]1(Cl)N2C[C@@]21C, activation energy 320 ± 9 kJ/mol   ΔE 60 ± 3 kJ/mol

From COP(=O)(OC)OCc1ccco1.O=[O+][O-]
* COP(=O)(OC)OC[C@@]12OC=C[C@@H]1OOO2, activation energy 14 ± 5 kJ/mol   ΔE -201 ± 5 kJ/mol
* COP(=O)(OC)OCC1=C[C@@H]2OOO[C@@H]2O1, activation energy 21 ± 5 kJ/mol   ΔE -196 ± 5 kJ/mol
* COP1(OC)(OCc2ccco2)OOOO1, activation energy 179 ± 5 kJ/mol   ΔE 124 ± 5 kJ/mol

From C[C@@]1(O)S[C@]12CN2
* CC(=O)C1(S)CN1, activation energy 68 ± 2 kJ/mol   ΔE -69 ± 2 kJ/mol
* CC1(O)NCC1=S, activation energy 111 ± 2 kJ/mol   ΔE -54 ± 2 kJ/mol
* C=C(O)C1(S)CN1, activation energy 166 ± 2 kJ/mol   ΔE -29 ± 2 kJ/mol
* CC1(O)SCC1=N, activation energy 206 ± 9 kJ/mol   ΔE -109 ± 2 kJ/mol

From CC(F)C(=C=O)CCN
* C[C@@H](F)[C@@]1(C=O)C[C@@H]1N, activation energy 172 ± 3 kJ/mol   ΔE 5 ± 3 kJ/mol
* C/C=C(\CCN)C(=O)F, activation energy 178 ± 3 kJ/mol   ΔE -86 ± 3 kJ/mol
* C[C@@H](F)[C@@H]1CCNC1=O, activation energy 186 ± 3 kJ/mol   ΔE -157 ± 3 kJ/mol
* C=CC(=C=O)CCN.F, activation energy 216 ± 3 kJ/mol   ΔE 55 ± 3 kJ/mol
* C=C(C=O)C(C)F.C=N, activation energy 256 ± 3 kJ/mol   ΔE 81 ± 3 kJ/mol
* C=CC(=C=O)C(C)F.N, activation energy 274 ± 3 kJ/mol   ΔE 48 ± 3 kJ/mol
* C=CF.NCCC#CO, activation energy 303 ± 3 kJ/mol   ΔE 240 ± 3 kJ/mol

From BNCC1=C=CC(C)C=C1C
* BNC/C(C#C)=C(C)/C=C/C, activation energy 122 ± 3 kJ/mol   ΔE -45 ± 3 kJ/mol
* C[C@H]1[C@H]2BNCC3=C[C@@H]1[C@]32C, activation energy 284 ± 3 kJ/mol   ΔE -122 ± 3 kJ/mol
* BN=C.CC1=C=C=CC(C)C1, activation energy 336 ± 3 kJ/mol   ΔE 233 ± 3 kJ/mol

From C/C=C/[C@@H](C)[C@](O)(F)NC
* C/C=C/C(C)C(=O)NC.F, activation energy 88 ± 3 kJ/mol   ΔE -12 ± 3 kJ/mol
* C/C=C/C(C)/C(O)=N/C.F, activation energy 136 ± 3 kJ/mol   ΔE 48 ± 3 kJ/mol
* C/C=C/C(C)C(=O)F.CN, activation energy 160 ± 3 kJ/mol   ΔE 33 ± 3 kJ/mol
* C/C=C/CC.CNC(=O)F, activation energy 325 ± 3 kJ/mol   ΔE -11 ± 3 kJ/mol
* CC[C@@H]1[C@@H](C)[C@](O)(F)N1C, activation energy 382 ± 3 kJ/mol   ΔE 13 ± 3 kJ/mol

From CC1NN(C)SCO1
* C=NSCOC(C)N, activation energy 312 ± 2 kJ/mol   ΔE -37 ± 2 kJ/mol
* C.CN1N=COCS1, activation energy 424 ± 2 kJ/mol   ΔE 51 ± 2 kJ/mol

From CCC(N)CNN
* CCC=N.CNN, activation energy 437 ± 2 kJ/mol   ΔE 79 ± 2 kJ/mol
* CC.N=CCNN, activation energy 438 ± 2 kJ/mol   ΔE 79 ± 2 kJ/mol
* CC(CN)CNN, activation energy 506 ± 2 kJ/mol   ΔE 2 ± 2 kJ/mol

From CC(CCc1ccccc1)OO
* CC(CCc1ccccc1)[OH+][O-], activation energy 215 ± 2 kJ/mol   ΔE 176 ± 2 kJ/mol